Computed reactions, easiest found (gas phase, electronic energies; relative to separate molecules; products apart, ions in contact; closed-shell steps only)

Start: O=C(CC(F)F)OO
1. OC1(CC(F)F)OO1; barrier 53 ± 1 kcal/mol, ΔE 15 ± 1 kcal/mol
2. F.O=C(/C=C/F)OO; barrier 66 ± 1 kcal/mol, ΔE 19 ± 1 kcal/mol
3. F.O=C1CC(F)OO1; barrier 70 ± 1 kcal/mol, ΔE 5 ± 1 kcal/mol
4. OO/C(O)=C\C(F)F; barrier 75 ± 1 kcal/mol, ΔE 27 ± 1 kcal/mol
5. OO/C(O)=C/C(F)F; barrier 76 ± 1 kcal/mol, ΔE 26 ± 1 kcal/mol

Start: C/C(Cl)=N\CN.C=C(F)C(N)O
1. C[C@@](Cl)(C[C@H](F)[C@H](N)O)/N=C/N; barrier 31 ± 1 kcal/mol, ΔE -40 ± 1 kcal/mol
2. C/C(Cl)=N\CN.C=CF.NC=O; barrier 46 ± 1 kcal/mol, ΔE 2 ± 1 kcal/mol
3. C.C=C(F)C(N)O/C(Cl)=N\CN; barrier 93 ± 1 kcal/mol, ΔE 1 ± 1 kcal/mol

Start: N#CO[C@@]1(O)CC[C@@H]1O
1. N=C=O.O=C1CCC1O; barrier 19 ± 1 kcal/mol, ΔE -9 ± 1 kcal/mol
2. N=C=O.OC1=C(O)CC1; barrier 33 ± 1 kcal/mol, ΔE 3 ± 1 kcal/mol
3. N=C=O.OC1=CCC1O; barrier 36 ± 1 kcal/mol, ΔE 4 ± 1 kcal/mol
4. N#CO.OC1=C(O)CC1; barrier 43 ± 1 kcal/mol, ΔE 27 ± 1 kcal/mol

Start: CC(=O)O.N#CCC(=O)OO
1. CC(=O)OC(O)(CC#N)OO; barrier 11 ± 1 kcal/mol, ΔE -1 ± 1 kcal/mol
2. CC(=O)OC(=N)CC(=O)OO; barrier 44 ± 1 kcal/mol, ΔE -5 ± 1 kcal/mol

Start: CC(C=O)CF
1. C=C(C)C=O.F; barrier 58 ± 1 kcal/mol, ΔE 7 ± 1 kcal/mol
2. C/C(=C/O)CF; barrier 70 ± 1 kcal/mol, ΔE 6 ± 1 kcal/mol
3. C/C(=C\O)CF; barrier 73 ± 1 kcal/mol, ΔE 6 ± 1 kcal/mol
4. C=CCF.C=O; barrier 83 ± 1 kcal/mol, ΔE 33 ± 1 kcal/mol
5. O[C@@H]1C[C@H]1CF; barrier 84 ± 1 kcal/mol, ΔE 18 ± 1 kcal/mol
6. CCC(F)C=O; barrier 86 ± 1 kcal/mol, ΔE 0 ± 1 kcal/mol
7. C.O=C=CCF; barrier 91 ± 1 kcal/mol, ΔE 20 ± 1 kcal/mol
8. CO/C=C\CF; barrier 95 ± 1 kcal/mol, ΔE 20 ± 1 kcal/mol
9. C=C(C)C(O)F; barrier 97 ± 1 kcal/mol, ΔE 0 ± 1 kcal/mol

Start: CC(C(=N)N=C=O)/C(O)=C/S
1. C[C@@H]1C(=N)NC(=O)[C@@H](S)C1=O; barrier 57 ± 1 kcal/mol, ΔE -20 ± 1 kcal/mol

Start: NCC(C=O)c1ccc(F)cc1
1. O[C@@H]1NC[C@H]1c1ccc(F)cc1; barrier 52 ± 1 kcal/mol, ΔE 12 ± 1 kcal/mol
2. O=C[C@@H]1CN[C@H]2CC(F)=CC=C12; barrier 81 ± 1 kcal/mol, ΔE 23 ± 1 kcal/mol
3. C=N.O=CCc1ccc(F)cc1; barrier 97 ± 1 kcal/mol, ΔE 24 ± 1 kcal/mol

Start: O=CC(CCO)c1ccco1
1. O[C@@H]1OCC[C@H]1c1ccco1; barrier 35 ± 1 kcal/mol, ΔE -9 ± 1 kcal/mol
2. C=CO.O=C/C=C1/CC=CO1; barrier 65 ± 1 kcal/mol, ΔE 31 ± 1 kcal/mol
3. OCCC1=CO[C@@H]2C=CO[C@H]12; barrier 68 ± 1 kcal/mol, ΔE 12 ± 1 kcal/mol
4. O/C=C(/CCO)c1ccco1; barrier 70 ± 1 kcal/mol, ΔE -1 ± 1 kcal/mol
5. C=CC(C=O)c1ccco1.O; barrier 71 ± 1 kcal/mol, ΔE 13 ± 1 kcal/mol
6. O=C[C@@H]1[C@H](CO)[C@@]12C=CCO2; barrier 85 ± 1 kcal/mol, ΔE 27 ± 1 kcal/mol
7. C=O.CC(C=O)c1ccco1; barrier 95 ± 1 kcal/mol, ΔE 18 ± 1 kcal/mol

Start: NNCC1CCOC1
1. N.N=CC1CCOC1; barrier 73 ± 1 kcal/mol, ΔE -13 ± 1 kcal/mol
2. CCC(C=O)CNN; barrier 87 ± 2 kcal/mol, ΔE -4 ± 1 kcal/mol
3. CC(CC=O)CNN; barrier 88 ± 2 kcal/mol, ΔE -3 ± 1 kcal/mol

Start: C=C1/C(=N/C)[C@@H](Br)N(O)[Si@H]1N
1. Br.C=NC1=CN(O)[SiH](N)C1=C; barrier 35 ± 1 kcal/mol, ΔE 24 ± 1 kcal/mol
2. C=C1/C(=N/C)C(Br)=N[SiH]1N.O; barrier 66 ± 1 kcal/mol, ΔE -19 ± 1 kcal/mol
3. C=NC1=C[NH+](O)[SiH](N)C1=C.[Br-]; barrier 74 ± 1 kcal/mol, ΔE 11 ± 1 kcal/mol

Start: CN[C@@]1(C)[SiH2][C@H]1C
1. CC[SiH2]/C(C)=N/C; barrier 37 ± 1 kcal/mol, ΔE -23 ± 1 kcal/mol
2. C=C1[SiH2]C1C.CN; barrier 72 ± 1 kcal/mol, ΔE 25 ± 1 kcal/mol

Start: CC#CC(C)=C=O.[CH2-][S+](C)C
1. [CH2-][S+](C)CC(C)([C]O)C#CC; barrier 79 ± 1 kcal/mol, ΔE 28 ± 1 kcal/mol